Calculated start, saddle point and product (gas phase, no zero-point energy; ±0.6 kcal/mol)

C/C=N/C(C)(N)CO → C=O.CC/N=C(\C)N (loss of formaldehyde)

Reactant (Å):
C -2.4 1.6 0.3
C -1.1 1.1 0.0
N -0.8 -0.2 0.0
C 0.6 -0.7 -0.3
C 1.5 0.4 -0.8
N 0.5 -1.7 -1.3
C 1.1 -1.3 0.9
O 1.2 -0.4 2.0
H -3.1 0.7 0.6
H -2.8 2.1 -0.5
H -2.4 2.2 1.2
H -0.3 1.8 -0.2
H 1.8 1.1 -0.1
H 2.5 -0.1 -1.1
H 1.1 0.9 -1.7
H 0.2 -1.3 -2.2
H -0.3 -2.3 -1.1
H 2.1 -1.7 0.8
H 0.5 -2.2 1.2
H 0.3 -0.2 2.3

Transition state (Å), 49.4 kcal/mol above it:
C -2.2 1.3 1.0
C -0.9 0.9 0.4
N -0.8 -0.2 -0.3
C 0.4 -0.6 -0.7
C 1.5 0.4 -1.1
N 0.4 -1.8 -1.5
C 1.0 -1.1 1.1
O 0.8 -0.2 1.9
H -2.7 0.4 1.3
H -2.8 1.8 0.2
H -2.1 2.1 1.8
H -0.2 1.8 0.1
H 1.8 1.0 -0.3
H 2.4 -0.2 -1.5
H 1.1 1.0 -1.9
H 0.8 -1.7 -2.4
H -0.5 -2.2 -1.5
H 2.0 -1.3 0.7
H 0.4 -2.0 1.2
H -0.1 0.5 1.4

Product (Å), at +9.0 kcal/mol:
C -2.3 1.0 0.8
C -0.9 1.0 0.2
N -0.6 -0.2 -0.6
C 0.5 -0.3 -1.1
C 1.7 0.7 -0.9
N 0.9 -1.5 -1.7
C 0.5 -1.5 1.8
O 1.3 -0.7 2.2
H -2.4 0.1 1.4
H -3.0 0.8 -0.0
H -2.5 1.9 1.3
H -0.8 1.9 -0.5
H 2.0 0.7 0.1
H 2.5 0.4 -1.6
H 1.3 1.7 -1.2
H 1.6 -1.5 -2.4
H 0.1 -2.1 -1.9
H 0.8 -2.3 1.0
H -0.5 -1.5 2.1
H -0.2 1.2 1.0

Bond lengths, start to saddle to product (Å; atoms in order): C4–C7 1.53, 2.00, 3.08; O8–H20 0.96, 1.25, 2.71; C2–H20 2.88, 1.33, 1.09